Computed reactions and their energies (gas phase, electronic energies; machine-learned potential, ±0.6 kcal/mol)

From C=C1BOC(=O)OC1=S

| product | reaction energy (kcal/mol) | kind |
|---|---|---|
| O=C1OBC2=C(O1)SC2 | 3.3 | ring closure (ring of 4) |
| C=C(B=O)C(=S)OC=O | 8.1 |  |
| O=C1OB2CC2=C(S)O1 | 50.1 |  |